Easiest reactions found, calculated (gas phase, no zero-point energy; relative to the pair in contact; products in contact; ±4 kJ/mol)

Reactant: O=[N+]([O-])/C=C/c1ccncc1.[BH4-]
Product: B.[O-][N+]([O-])=CCc1ccncc1
Barrier: 44 kJ/mol
Reaction energy: 11 kJ/mol

Reactant: O=[N+]([O-])/C=C/c1ccncc1.[BH4-]
Product: B.O=[N+]([O-])CC=C1C=C[N-]C=C1
Barrier: 51 kJ/mol
Reaction energy: 43 kJ/mol